Easiest reactions found, calculated (gas phase, no zero-point energy; reactants and products apart; closed-shell steps only; machine-learned potential)

reaction, barrier, reaction energy (kJ/mol)
O=C(Cl)[C@@]12C[C@@H]1O2 -> C=CC(=O)C(=O)Cl | 96 ± 2 | -215 ± 2
O=C(Cl)[C@@]12C[C@@H]1O2 -> C=C(C=O)C(=O)Cl | 99 ± 2 | -225 ± 2
CCCP(CCl)C(S)COC -> CCC[PH]1(CCl)SC1COC | 166 ± 3 | 95 ± 3
N=C[C@@]1(C=C=S)ON[C@@H]1O -> N=C/C(=C/C#[S+])C(O)N[O-] | 137 ± 9 | 49 ± 9
N=C[C@@]1(C=C=S)ON[C@@H]1O -> N=C/C(C=C=S)=C(/O)NO | 387 ± 3 | -82 ± 3
C1[C@H]2C[C@@H]1[SiH2]2.NCC1C=C1O -> NC/C=C(\O)C[Si@H]1[C@H]2C[C@@H]1C2 | 120 ± 3 | -307 ± 3
NC1COC1=S -> C=CN.O=C=S | 179 ± 2 | -89 ± 2
NC1COC1=S -> C=O.NC=C=S | 209 ± 2 | 138 ± 2
NC1COC1=S -> S[C@@]12N[C@@H]1CO2 | 285 ± 2 | 135 ± 2
NC1COC1=S -> OCC1NC1=S | 288 ± 2 | 75 ± 2
CC1[C-]2[S+]3OC23N1N.N=C=C(N)N -> C[C@@H]1[C@H]2SO[C@@]2(C(=N)C(=N)N)N1N | 12 ± 4 | -389 ± 4
C/C=C(\O)C(CC)SC -> C=S.CC/C=C(\O)CC | 184 ± 3 | 123 ± 3
C/C=C(\O)C(CC)SC -> C=S.CC/C=C(/O)CC | 204 ± 3 | 128 ± 3
C/C=C(\O)C(CC)SC -> C=C.CC/C(O)=C/SC | 264 ± 3 | 102 ± 3
C/C=C(\O)C(CC)SC -> CCC(=O)C(CC)SC | 277 ± 3 | -40 ± 3
CC(C)CC(N)CCO -> C=CC(N)CC(C)C.O | 312 ± 3 | 54 ± 3
CC(C)CC(N)CCO -> C=O.CC(C)CC(C)N | 400 ± 3 | 79 ± 3
CC(C)CC(N)CCO -> C=CC.CC(N)CCO | 401 ± 9 | 99 ± 3
CC(C)CC(N)CCO -> CC(C)C.N=CCCO | 419 ± 3 | 63 ± 3
CC(C)CC(N)CCO -> CC(C)CC=N.CCO | 436 ± 3 | 77 ± 3
C#C/C=C/N.CNC1(C)CS1 -> C#CCC=N.C/N=C(\C)CS | 278 ± 9 | 6 ± 3
C=C1[C@@H]2N[C@]12O.CC(=C=N)NN -> C[C@@](C#N)(C[C@@H]1[C@@H]2N[C@]12O)NN | 92 ± 4 | -239 ± 4
C=C1[C@@H]2N[C@]12O.CC(=C=N)NN -> C/C(=N/N)C(=N)[C@@]1(C)[C@@H]2N[C@@]21O | 106 ± 4 | -245 ± 4
C=C1[C@@H]2N[C@]12O.CC(=C=N)NN -> C=C1[C@@H]2N[C@]12O[C@](C)(C=N)NN | 106 ± 4 | -123 ± 4
NN(/C=C\CSS[SiH3])CS -> N/[N+](=C/CCSS[SiH3])C[S-] | 121 ± 3 | 54 ± 3
NN(/C=C\CSS[SiH3])CS -> C=S.NN/C=C\CSS[SiH3] | 346 ± 3 | 100 ± 3
C#C/C(O)=C(\C)C(C)O -> C#CC(=O)/C(C)=C/C.O | 124 ± 2 | 12 ± 2
C#C/C(O)=C(\C)C(C)O -> C=C=C(O)C(=C)C(C)O | 197 ± 2 | 13 ± 2
C#C/C(O)=C(\C)C(C)O -> C.C#CC(=O)/C(C)=C/O | 253 ± 2 | 29 ± 2
C#C/C(O)=C(\C)C(C)O -> C=C1O/C1=C(/C)C(C)O | 304 ± 2 | 67 ± 2
C#C/C(O)=C(\C)C(C)O -> C#CC(=O)[C@@H](C)[C@H](C)O | 311 ± 2 | -31 ± 2
C#C/C(O)=C(\C)C(C)O -> C=C=C(O)[C@@]1(C)O[C@H]1C | 326 ± 2 | 40 ± 2
C#C/C(O)=C(\C)C(C)O -> C#C[C@@H](O)[C@@]1(C)O[C@H]1C | 329 ± 2 | 67 ± 2